Computed reactions and their energies (electronic energies, gas phase; reactants and products apart; closed-shell steps only; machine-learned potential, ±0.6 kcal/mol)

Start: C1C2=C1SSS2.CCCCSN

| product | reaction energy (kcal/mol) | kind |
|---|---|---|
| CC[C@@H](CSN)[C@]12C[C@H]1SSS2 | -60.6 | addition |


Start: C=C[C@@H]1S[C@H](C)NC1=N

| product | reaction energy (kcal/mol) | kind |
|---|---|---|
| C=C[C@@H]1S[C@H](C)N=C1N | -6.1 | [1,3] hydrogen shift |
| C/C=C/SC(C)NC#N | 11.6 |  |
| C=CC(S)C(=N)/N=C\C | 20.3 |  |
| C=CC(S)C(=N)/N=C/C | 18.8 |  |
| C=CSC(C=C)C(=N)N | 16.1 |  |
| C[C@@H]1NC2=NCC[C@@H]2S1 | -10.0 |  |
| C=CCSC(C)NC#N | 15.5 |  |
| C.C=CC1SC=NC1=N | 14.9 | loss of methane |